Calculated reaction path (electronic energies, gas phase; ±0.5 kcal/mol)

CSC1C=C1 → C1=CC1.C=S

Reactant (Å):
C -0.97 0.21 -1.68
S 0.56 -0.55 -1.11
C 0.69 0.25 0.49
C 1.30 -0.48 1.64
C 0.02 -0.31 1.71
H -1.79 -0.04 -1.01
H -0.87 1.29 -1.76
H -1.18 -0.20 -2.67
H 0.84 1.33 0.41
H 2.21 -0.87 2.05
H -0.92 -0.45 2.21

Transition state (Å), 41 kcal/mol above it:
C -0.87 -0.07 -1.47
S 0.81 -0.01 -1.48
C 0.97 0.56 0.38
C 0.94 -0.57 1.20
C -0.29 0.07 1.05
H -0.98 -0.29 0.12
H -1.43 0.85 -1.50
H -1.35 -0.95 -1.87
H 1.51 1.49 0.49
H 1.48 -1.43 1.54
H -0.90 0.53 1.82

Product (Å), at +27 kcal/mol:
C -0.62 -0.15 -2.81
S 0.81 -0.22 -2.08
C 0.78 0.71 1.22
C 0.92 -0.49 1.66
C -0.45 0.11 1.85
H -1.27 -0.21 1.22
H -1.09 0.80 -3.04
H -1.16 -1.04 -3.10
H 1.19 1.58 0.73
H 1.53 -1.36 1.81
H -0.75 0.44 2.84

Changing bonds at start, saddle and product (Å; atoms numbered as listed): C1-H6 1.09, 1.61, 4.08; S2-C3 1.79, 1.95, 3.43; C5-H6 3.28, 1.21, 1.09


ClCC1=CC1Br → Br.ClC=C1C=C1 (loss of hydrogen bromide)

Reactant (Å):
C -0.16 0.07 1.39
C 0.04 -0.10 0.12
C -1.35 0.16 0.53
C 0.91 -0.26 -1.05
Cl 2.63 -0.32 -0.58
Br -2.14 1.91 0.14
H 0.23 0.18 2.39
H -2.14 -0.57 0.50
H 0.78 0.58 -1.73
H 0.68 -1.18 -1.58

Transition state (Å), 35 kcal/mol above it:
C -0.10 -0.20 1.60
C 0.08 -0.45 0.26
C -1.18 -0.43 0.85
C 0.76 -0.23 -0.93
Cl 2.49 -0.00 -0.83
Br -1.21 2.13 -1.17
H 0.32 0.09 2.55
H -2.24 -0.51 0.73
H 0.11 0.88 -1.11
H 0.46 -0.80 -1.80

Product (Å), at +24 kcal/mol:
C -0.08 -0.22 1.61
C 0.13 -0.47 0.21
C -1.13 -0.56 0.89
C 0.88 -0.51 -0.88
Cl 2.59 -0.18 -0.80
Br -1.27 2.49 -1.30
H 0.34 0.06 2.55
H -2.18 -0.76 0.84
H -0.30 1.45 -1.14
H 0.52 -0.81 -1.84

Changing bonds at start, saddle and product (Å; atoms numbered as listed): C3-Br6 1.96, 3.26, 3.76; C4-H9 1.09, 1.30, 2.31; Br6-H9 3.71, 1.82, 1.43